Calculated reaction energies (gas phase, electronic energies; products apart; closed-shell steps only; from a machine-learned potential)

reactant: COCC(=O)C#CCO
product: COCC(O)=C=C1CO1
reaction energy: +27.2 ± 0.4 kcal/mol

reactant: COCC(=O)C#CCO
product: CO/C=C(/O)C#CCO
reaction energy: +7.7 ± 0.4 kcal/mol

reactant: COCC(=O)C#CCO
product: COC1C(=O)/C1=C\CO
reaction energy: +16.8 ± 0.4 kcal/mol

reactant: COCC(=O)C#CCO
product: COCC(=O)/C=C1\CO1
reaction energy: -1.4 ± 0.4 kcal/mol

reactant: COCC(=O)C#CCO
product: C#CC(=O)COC.C=O
reaction energy: +20.8 ± 0.4 kcal/mol


reactant: O=C=C1NNCC(=S)C1=O
product: O=C=C1NN2CC2(S)C1=O
reaction energy: +9.0 ± 0.7 kcal/mol

reactant: O=C=C1NNCC(=S)C1=O
product: O=CC1=NNCC(=S)C1=O
reaction energy: -12.4 ± 0.7 kcal/mol

reactant: O=C=C1NNCC(=S)C1=O
product: O=C=C1[NH2+]NC=C([S-])C1=O
reaction energy: +42.7 ± 0.7 kcal/mol

reactant: O=C=C1NNCC(=S)C1=O
product: O=C1C([S-])=CNNC1C#[O+]
reaction energy: +22.9 ± 2.1 kcal/mol

reactant: O=C=C1NNCC(=S)C1=O
product: C=NNC(=C=O)C(O)=C=S
reaction energy: +28.7 ± 0.7 kcal/mol


reactant: C[C@@H]1[C@H]([SiH3])CC[C@]1(F)C#N
product: CC1=C(C#N)CCC1[SiH3].F
reaction energy: +2.6 ± 0.7 kcal/mol

reactant: C[C@@H]1[C@H]([SiH3])CC[C@]1(F)C#N
product: C[C@H]1C(C#N)=CC[C@H]1[SiH3].F
reaction energy: +7.8 ± 0.7 kcal/mol

reactant: C[C@@H]1[C@H]([SiH3])CC[C@]1(F)C#N
product: C=CC([SiH3])CCC(F)=C=N
reaction energy: +52.0 ± 0.7 kcal/mol

reactant: C[C@@H]1[C@H]([SiH3])CC[C@]1(F)C#N
product: C[C@@H]1[C@H]2CC[C@]1(F)C=N[SiH2]2
reaction energy: -17.1 ± 0.7 kcal/mol

reactant: C[C@@H]1[C@H]([SiH3])CC[C@]1(F)C#N
product: F[C@@]12[C]NC[C@@H]1[C@H]([SiH3])CC2
reaction energy: +35.8 ± 0.7 kcal/mol

reactant: C[C@@H]1[C@H]([SiH3])CC[C@]1(F)C#N
product: C=C[C@@H]([SiH3])[C@@H](C)C(F)=C=N
reaction energy: +50.7 ± 0.7 kcal/mol


reactant: BrC#C[C@@H]1S[C@@H]1CBr
product: S/C(=C\C#CBr)CBr
reaction energy: -1.9 ± 0.6 kcal/mol


reactant: N=C1COC(CF)(SS)C1
product: NC12COC(CF)(C1)S2=S
reaction energy: +15.0 ± 0.7 kcal/mol

reactant: N=C1COC(CF)(SS)C1
product: N=C1COC(CF)([SH]=S)C1
reaction energy: +20.7 ± 0.7 kcal/mol

reactant: N=C1COC(CF)(SS)C1
product: N=C(COS)CC(=S)CF
reaction energy: +35.0 ± 0.7 kcal/mol

reactant: N=C1COC(CF)(SS)C1
product: NC1=COC(CF)(SS)C1
reaction energy: +3.4 ± 0.7 kcal/mol

reactant: N=C1COC(CF)(SS)C1
product: N=C(CO)C/C(=C/F)SS
reaction energy: +10.2 ± 0.7 kcal/mol

reactant: N=C1COC(CF)(SS)C1
product: N=C(/C=C(/CF)SS)CO
reaction energy: +9.9 ± 0.7 kcal/mol

reactant: N=C1COC(CF)(SS)C1
product: CC1(CF)OCC(=N)SS1
reaction energy: -1.2 ± 0.7 kcal/mol

reactant: N=C1COC(CF)(SS)C1
product: CC(CF)(OCC#N)SS
reaction energy: +5.8 ± 0.7 kcal/mol

reactant: N=C1COC(CF)(SS)C1
product: COC(CF)(CC#N)SS
reaction energy: +6.0 ± 0.7 kcal/mol


reactant: C=C/N=C\C#CNO
product: ON[C]C1=CN=CC1
reaction energy: -15.7 ± 0.6 kcal/mol

reactant: C=C/N=C\C#CNO
product: ONC1=C=CN=CC1
reaction energy: +1.1 ± 0.6 kcal/mol


reactant: CC(C)C(=C=O)N(C)CN
product: C[C@@H]1C[C@@]1(C=O)N(C)CN
reaction energy: +1.6 ± 0.7 kcal/mol

reactant: CC(C)C(=C=O)N(C)CN
product: C/N=C(\C=O)C(C)C.C=N
reaction energy: +13.6 ± 0.7 kcal/mol

reactant: CC(C)C(=C=O)N(C)CN
product: CC(C)C1C(=O)NCN1C
reaction energy: -36.8 ± 0.7 kcal/mol

reactant: CC(C)C(=C=O)N(C)CN
product: C=NCN.CC(C)C#CO
reaction energy: +42.5 ± 0.7 kcal/mol

reactant: CC(C)C(=C=O)N(C)CN
product: CC(C)=C=C=O.CNCN
reaction energy: +26.0 ± 0.7 kcal/mol


reactant: CCN(C)[C@@H]1O[Si@@]1(C)CC
product: CCN(C)[C]O[SiH](C)CC
reaction energy: -1.7 ± 0.7 kcal/mol

reactant: CCN(C)[C@@H]1O[Si@@]1(C)CC
product: C=C.CC[Si@]1(C)O[C@H]1NC
reaction energy: +20.9 ± 0.7 kcal/mol

reactant: CCN(C)[C@@H]1O[Si@@]1(C)CC
product: CC[Si](C)(CC)O/C=N/C
reaction energy: -39.8 ± 0.7 kcal/mol